Calculated reaction energies (electronic energies, gas phase; products apart; ±0.4 kcal/mol)

From C=C1COC1(C)C#CC

| product | reaction energy (kcal/mol) |
|---|---|
| C=C(C#CC)C(=C)CO | -13.8 |
| C=C=C1[C@]2(C)CO[C@]12C | 17.5 |
| C=C1COC(C)=C=C1C | 1.0 |
| C=C=C=C(C)C(=C)CO | -5.9 |
| C#CCOC(C)=C=CC | 12.6 |
| C=C=C.CC#CC(C)=O | 11.4 |